Computed reactions, easiest found (electronic energies, gas phase; closed-shell steps only; from a machine-learned potential, ±0.5 kcal/mol)

C/C(O)=C\ON

| product | barrier (kcal/mol) | reaction energy (kcal/mol) |
|---|---|---|
| CC(=O)CON | 57 | -13 |